Calculated reactions, lowest barriers found (electronic energies, gas phase; products apart; closed-shell steps only)

# O=C/C=C\c1ccncc1

| product | reaction energy (eV) | barrier (eV) | kind |
|---|---|---|---|
| O=C[C@H]1C=C2C=CN=C[C@H]21 | 1.92 ± 0.03 | 2.42 ± 0.03 | ring closure (ring of 4) |
| O/C=C\C1C2=C1C=NC=C2 | 2.53 ± 0.03 | 3.28 ± 0.03 |  |
| O=C1C=CC2=CCN=CC12 | 0.30 ± 0.03 | 3.50 ± 0.03 |  |

# O=C/C=C/C(F)F

| product | reaction energy (eV) | barrier (eV) | kind |
|---|---|---|---|
| FC(F)C1C=CO1 | 1.09 ± 0.02 | 2.39 ± 0.02 | ring closure (ring of 4) |
| O/C=C\C=C(F)F | 0.39 ± 0.02 | 3.21 ± 0.02 | [1,5] hydrogen shift |
| OC=C=CC(F)F | 1.01 ± 0.02 | 3.22 ± 0.02 | [1,3] hydrogen shift |
| F.O=CC=C=CF | 1.52 ± 0.02 | 3.50 ± 0.02 | loss of hydrogen fluoride |
| F.O=C=C/C=C\F | 0.72 ± 0.02 | 4.07 ± 0.02 | loss of hydrogen fluoride |
| O/C=C/C=C(F)F | 0.41 ± 0.02 | 4.25 ± 0.02 | [1,5] hydrogen shift |

# O=C/C=C\c1ccccc1

| product | reaction energy (eV) | barrier (eV) | kind |
|---|---|---|---|
| C1=COC2C=CC=CC2=C1 | 0.88 ± 0.02 | 1.36 ± 0.02 | ring closure (ring of 6) |
| O=C1CC=C2C=CC=CC12 | 0.34 ± 0.02 | 2.98 ± 0.02 |  |
| C1=C[C@H]2OC=C[C@H]3C(=C1)[C@@H]23 | 2.72 ± 0.02 | 3.48 ± 0.02 |  |
| O=C1C=CC2=CCC=CC12 | 0.32 ± 0.02 | 3.62 ± 0.02 |  |

# CC/C=C\C=O

| product | reaction energy (eV) | barrier (eV) | kind |
|---|---|---|---|
| C/C=C/C=C\O | 0.19 ± 0.01 | 1.39 ± 0.01 | [1,5] hydrogen shift |
| CCC1C=CO1 | 1.03 ± 0.01 | 2.32 ± 0.01 | ring closure (ring of 4) |
| O/C=C\C1CC1 | 0.65 ± 0.01 | 2.72 ± 0.01 |  |
| CC1CC=CO1 | -0.09 ± 0.01 | 2.74 ± 0.01 |  |
| CCC=C=CO | 0.99 ± 0.01 | 3.17 ± 0.01 | [1,3] hydrogen shift |
| CC1C=COC1 | 0.03 ± 0.01 | 3.24 ± 0.01 |  |
| O=CCC1CC1 | 0.38 ± 0.01 | 3.75 ± 0.09 |  |

# O=C/C=C\c1cccs1

| product | reaction energy (eV) | barrier (eV) | kind |
|---|---|---|---|
| C1=COC2C=CSC2=C1 | 0.65 ± 0.03 | 1.30 ± 0.03 | ring closure (ring of 6) |

# CC(=O)O/C=C\C=O

| product | reaction energy (eV) | barrier (eV) | kind |
|---|---|---|---|
| C[C@@]12OC=C[C@@H](O1)O2 | 1.24 ± 0.02 | 2.06 ± 0.02 |  |
| CC=O.O=C=CC=O | 1.09 ± 0.01 | 2.11 ± 0.01 | loss of acetaldehyde |
| C=C(O)O/C=C\C=O | 1.13 ± 0.02 | 3.30 ± 0.02 | [1,3] hydrogen shift |
| C[C@@H]1O[C@@H](C=C=O)O1 | 1.41 ± 0.01 | 3.33 ± 0.02 |  |

# O=C/C=C/OC(F)(F)F

| product | reaction energy (eV) | barrier (eV) | kind |
|---|---|---|---|
| FC(F)(F)OC1C=CO1 | 1.08 ± 0.03 | 1.91 ± 0.03 | ring closure (ring of 4) |
| O=C=CCOC(F)(F)F | 0.07 ± 0.03 | 2.90 ± 0.03 | [1,3] hydrogen shift |
| OC=C=COC(F)(F)F | 1.14 ± 0.03 | 3.00 ± 0.03 | [1,3] hydrogen shift |
| O=C(F)F.O=C/C=C/F | 0.50 ± 0.03 | 3.26 ± 0.03 |  |
| C=COC(F)(F)F.[C-]#[O+] | 0.12 ± 0.03 | 3.88 ± 0.03 | loss of carbon monoxide |

# N/C=C/C=O

| product | reaction energy (eV) | barrier (eV) | kind |
|---|---|---|---|
| NC1C=CO1 | 1.25 ± 0.02 | 1.59 ± 0.02 | ring closure (ring of 4) |
| N[C]/C=C\O | 1.56 ± 0.02 | 1.75 ± 0.02 | [1,4] hydrogen shift |
| N=CCC=O | 0.32 ± 0.02 | 2.76 ± 0.02 | [1,3] hydrogen shift |
| N=C/C=C/O | 0.42 ± 0.02 | 3.45 ± 0.02 | [1,5] hydrogen shift |
| NC=C=C=O.[H][H] | 1.91 ± 0.02 | 4.42 ± 0.02 | loss of hydrogen |
| N=CC=C=O.[H][H] | 1.61 ± 0.02 | 4.66 ± 0.02 | loss of hydrogen |

# C#C/C=C\C=O

| product | reaction energy (eV) | barrier (eV) | kind |
|---|---|---|---|
| C1=CC=COC=1 | 1.02 ± 0.01 | 1.39 ± 0.01 | ring closure (ring of 6) |
| C=C=CC=C=O | 0.06 ± 0.01 | 2.08 ± 0.01 | [1,5] hydrogen shift |
| C#CC=C=CO | 1.11 ± 0.01 | 3.12 ± 0.01 | [1,3] hydrogen shift |
| C1=C[C@H]2O[C@H]2C=1 | 2.69 ± 0.09 | 3.30 ± 0.09 |  |

# CC(=O)C/C=C/C=O

| product | reaction energy (eV) | barrier (eV) | kind |
|---|---|---|---|
| C/C(O)=C\C=C\C=O | 0.16 ± 0.01 | 2.67 ± 0.01 | [1,3] hydrogen shift |
| C/C(O)=C/C=C/C=O | 0.16 ± 0.01 | 2.81 ± 0.02 | [1,3] hydrogen shift |
| C[C@]1(O)C[C@H]1C=C=O | 1.04 ± 0.01 | 2.88 ± 0.01 |  |
| C=C=O.C=CCC=O | 1.42 ± 0.01 | 3.01 ± 0.02 | loss of ketene |
| C[C@H]1C=C[C@@H](C=O)O1 | 0.36 ± 0.01 | 3.14 ± 0.09 |  |
| CC(=O)CC=C=CO | 1.09 ± 0.01 | 3.14 ± 0.01 | [1,3] hydrogen shift |
| C=C/C=C/OC(C)=O | -0.04 ± 0.01 | 3.78 ± 0.02 | [1,5] shift of a group |

# O=C/C=C\c1ccc(F)cc1

| product | reaction energy (eV) | barrier (eV) | kind |
|---|---|---|---|
| FC1=CC2OC=CC=C2C=C1 | 0.92 ± 0.03 | 1.35 ± 0.03 | ring closure (ring of 6) |
| O=C=C/C=C1/C=CC(F)=CC1 | 1.14 ± 0.03 | 1.96 ± 0.03 | [1,5] hydrogen shift |
| FC1=C[C@H]2C(=C[C@@H]3O[C@H]23)C=C1 | 1.68 ± 0.03 | 2.78 ± 0.03 |  |
| O=C1CC=C2C=CC(F)=CC12 | 0.41 ± 0.03 | 3.08 ± 0.04 |  |
| O=C=C[C@H]1[C@@H]2C=CC(F)=C[C@H]12 | 1.63 ± 0.03 | 3.21 ± 0.09 |  |

# O=C/C=C\CF

| product | reaction energy (eV) | barrier (eV) | kind |
|---|---|---|---|
| O/C=C\C=C\F | 0.22 ± 0.02 | 1.40 ± 0.02 | [1,5] hydrogen shift |
| C=CC=C=O.F | 0.38 ± 0.02 | 3.56 ± 0.09 | loss of hydrogen fluoride |